Substituent effects on [R]C=C=O with ozone ([3+2] cycloaddition), computed (electronic energies, gas phase; relative to separate molecules; lowest routes found; machine-learned potential, ±0.5 kcal/mol)

R = ethyl: CCC=C=O.O=[O+][O-] → CCC1OOOC1=O

| R | barrier relative to R = H (kcal/mol) | reaction energy (kcal/mol) |
|---|---|---|
| 4-chlorophenyl | -5.6 | -67.2 |
| ethyl | -5.5 | -73.2 |
| methyl | -5.1 | -73.4 |
| aminomethyl | -5.1 | -72.0 |
| benzyl | -4.9 | -72.8 |
| propargyl | -3.6 | -72.1 |
| oxiranyl | -3.4 | -69.3 |
| tert-butyl | -3.1 | -72.5 |
| cyanomethyl | -2.4 | -70.6 |
| isopropenyl | -2.1 | -67.3 |
| methoxymethyl | -2.0 | -70.2 |
| trimethylsilyl | -1.7 | -59.7 |
| H | 0.0 | -67.0 |
| formyl | 0.2 | -57.8 |
| silyl | 0.6 | -56.6 |
| trifluoromethyl | 3.3 | -63.5 |
| methylsulfonyl | 4.7 | -59.4 |
(R = H: 9.8 kcal/mol)